Calculated reaction path (gas phase, no zero-point energy; ±0.03 eV)

C/C(=[NH+]/S)OC(C)(C)C → C.CC1=[NH+]SC(C)(C)O1 (loss of methane)

Start (Å)
C 1.78 0.47 1.20
C 0.62 1.19 0.61
O -0.30 0.68 -0.11
N 0.54 2.49 0.81
S -0.76 3.49 0.31
H 2.45 0.17 0.40
H 1.45 -0.42 1.72
H 2.31 1.11 1.89
H 1.27 2.92 1.36
H -0.30 3.71 -0.93
C -1.11 -1.42 0.85
C -0.57 -0.79 -0.42
C -1.64 -0.66 -1.48
C 0.67 -1.46 -0.97
H -0.36 -1.49 1.63
H -1.97 -0.87 1.21
H -1.43 -2.43 0.61
H -2.49 -0.09 -1.10
H -1.25 -0.17 -2.37
H -1.98 -1.65 -1.76
H 0.35 -2.39 -1.45
H 1.15 -0.85 -1.73
H 1.39 -1.74 -0.20

Saddle point (Å), 3.15 eV above the start
C 2.51 0.86 1.15
C 1.14 1.06 0.64
O 0.77 0.25 -0.39
N 0.35 2.02 0.99
S -1.17 2.41 0.33
H 3.21 0.93 0.32
H 2.60 -0.13 1.59
H 2.77 1.61 1.90
H 0.69 2.62 1.74
H -1.37 0.74 -0.63
C -0.88 -0.88 1.01
C -0.28 -0.62 -0.34
C -1.82 0.02 -1.52
C 0.05 -1.80 -1.20
H -0.10 -1.30 1.64
H -1.28 0.02 1.46
H -1.67 -1.63 0.91
H -2.62 0.78 -1.56
H -1.26 0.06 -2.44
H -2.31 -0.93 -1.35
H -0.80 -2.47 -1.31
H 0.41 -1.49 -2.17
H 0.85 -2.33 -0.69

Product (Å), 0.03 eV from the start
C 3.34 0.50 1.40
C 2.00 0.52 0.79
O 1.56 -0.55 0.19
N 1.18 1.53 0.80
S -0.27 1.30 -0.12
H 4.06 0.24 0.62
H 3.38 -0.27 2.16
H 3.59 1.47 1.82
H 1.40 2.41 1.23
H -3.35 1.28 -0.37
C -0.60 -1.23 0.99
C 0.12 -0.51 -0.13
C -3.43 0.70 -1.29
C -0.07 -1.11 -1.49
H -0.41 -0.76 1.95
H -1.67 -1.20 0.79
H -0.27 -2.27 1.02
H -4.34 0.99 -1.81
H -2.58 0.90 -1.94
H -3.48 -0.36 -1.05
H -1.12 -1.06 -1.77
H 0.52 -0.58 -2.24
H 0.23 -2.16 -1.46

Bond lengths, start to saddle to product (Å; atoms in order): S5–H10 1.34, 1.94, 3.10; C12–C13 1.51, 2.05, 3.93; S5–C12 4.35, 3.23, 1.85; H10–C13 4.61, 1.23, 1.09


CO/C(=N/N)SCCl → CO/C([S-])=N/[NH2+]CCl ([1,4] shift of a group)

Start (Å)
C 0.40 0.51 -2.50
O -0.26 1.03 -1.35
C -0.42 0.16 -0.34
N 0.01 -1.03 -0.41
N -0.21 -1.88 0.67
S -1.31 0.89 1.02
C -0.03 0.74 2.27
Cl 1.33 1.86 2.04
H 0.42 1.32 -3.21
H -0.15 -0.34 -2.90
H 1.41 0.18 -2.25
H -1.12 -1.71 1.09
H -0.17 -2.82 0.32
H 0.37 -0.27 2.28
H -0.50 0.98 3.22

Saddle point (Å), 2.12 eV above the start
C 0.40 0.90 -2.40
O -0.61 1.23 -1.44
C -0.80 0.35 -0.45
N -0.09 -0.78 -0.49
N -0.31 -1.55 0.59
S -1.85 0.73 0.80
C 0.33 -0.07 2.40
Cl 1.61 0.58 1.51
H 0.41 1.74 -3.09
H 0.15 -0.02 -2.92
H 1.37 0.78 -1.92
H -1.24 -1.48 1.00
H 0.11 -2.46 0.50
H 0.55 -1.02 2.88
H -0.25 0.65 2.94

Product (Å), 0.22 eV from the start
C -0.08 1.18 -2.33
O -1.18 1.15 -1.42
C -1.07 0.34 -0.37
N 0.05 -0.36 -0.28
N -0.01 -1.15 0.91
S -2.38 0.27 0.73
C 0.86 -0.64 1.97
Cl 2.56 -0.88 1.56
H -0.36 1.92 -3.08
H 0.06 0.21 -2.79
H 0.84 1.48 -1.82
H -1.04 -1.04 1.24
H 0.23 -2.11 0.67
H 0.65 -1.19 2.89
H 0.66 0.41 2.07

Changing bonds at start, saddle and product (Å; atoms numbered as listed): S6–C7 1.80, 2.82, 3.59; N5–C7 3.07, 2.42, 1.47